[1,4] hydrogen shift, calculated reaction energy (gas phase, no zero-point energy; closed-shell steps only; from a machine-learned potential, ±0.5 kcal/mol)

(reaction energy; kcal/mol)
CC=C=C(CC)NN | C/C=C\[C-](CC)[NH+]=N | -3
O=C1CCC2=C1C(F)N2 | OC1=C2C(=[NH+][C-]2F)CC1 | 52
[N-]=[N+]=CCc1ccccc1 | N=N/C=C\c1ccccc1 | 1
CC(C)C=[N+]=[N-] | CC(C)=CN=N | -1
C#CC(=C)NSC(=O)Br | C#CC(=C)N=S=C(O)Br | 36
CC(N)C(=S)C=O | CC(=[NH2+])/C([S-])=C\O | 8
N#CCC=[N+]=[N-] | N#C/C=C\N=N | 3
CC/C(CS)=N\C | CC/C(C[S-])=[NH+]\C | 12
COCC1(C=O)C=N1 | C[OH+]CC1(C=O)[C-]=N1 | 47
C=CC=[N+]=[N-] | C=C=CN=N | 21